Substitution at carbon, calculated (electronic energies, gas phase; relative to the pair in contact; products in contact; closed-shell steps only; machine-learned potential)

reaction energy, barrier in kJ/mol
C=[N+]([O-])[O-].CC(=O)OC=N → C=[N+]([O-])OC(C)=O.N=C[O-]: 9 ± 3, 44 ± 3
CO.[O-]C#COC(F)(F)F → CC(=C=O)OC(F)(F)F.[OH-]: 65 ± 3, 342 ± 3
C=[N+]([O-])[O-].COC(=O)CCN → C=[N+]([O-])OCCN.CO[C-]=O: 228 ± 3, 430 ± 3
C=[N+]([O-])[O-].CC(=O)OC=N → CC(=O)[O-].N=CC[N+](=O)[O-]: -72 ± 3, 58 ± 3
Cl[CH-]Br.O → [Cl-].[OH2+][CH-]Br: 49 ± 1, 124 ± 8
C=[N+]([O-])[O-].COC(=O)CCN → O=N[O-].[CH2-][O+](C)C(=O)CCN: 299 ± 3, 354 ± 9